Calculated reactions, lowest barriers found (electronic energies, gas phase; products apart; closed-shell steps only; from a machine-learned potential, ±2 kJ/mol)

CSC(C#N)CCN

| product | barrier (kJ/mol) | reaction energy (kJ/mol) | kind |
|---|---|---|---|
| C=S.N=C=CCCN | 238 | 219 |  |
| CSC1CCNC1=N | 271 | -31 |  |
| C=CN.CSC=C=N | 302 | 192 |  |
| C=C(C#N)SC.CN | 352 | 108 | loss of methylamine |
| C=N.CSC(C)C#N | 449 | 95 |  |